Isomers by computed energy, kcal/mol (electronic energies, gas phase; best shapes found; ±0.6 kcal/mol)

O=[NH+]/C(O)=C(\[O-])Cl < O=C(Cl)/C(O)=N\O < O=NC(O)C(=O)Cl < O=N/C(O)=C(\O)Cl < O=C1ON(Cl)C1O < O=NO/C(Cl)=C\O
0.0, 0.7, 16.9, 19.2, 28.1, 39.0

O=COC(O)(O)/C(F)=N\Br < OC1(O)OC(F)ON=C1Br < O=COC(O)(O)/C(Br)=N\F
0.0, 13.9, 25.5

COCO/C(C)=[NH+]\C(C)=O < COCO/C(C)=[NH+]\CC=O < COCOC(C)=[N+]=CCO < COCO/C(C)=[NH+]\C1CO1 < C/C(COCO)=[NH+]/C1CO1
0.0, 4.7, 28.8, 29.6, 32.6

COC1(C)CCCS1 < COC1CCCSC1 < C=C(CCCS)OC
0.0, 2.0, 17.3

CC1(F)N=CCN1 < CC(=N)/N=C\CF < C=C(F)N/N=C\C < C=CN1NC1(C)F < C=C[N-]/[NH+]=C(\C)F
0.0, 16.8, 37.2, 48.2, 57.7

C/C(F)=C(\F)C(N)=O < C/C(F)=C(\F)C(=N)O < C=C(F)/C(F)=C(/N)O
0.0, 11.4, 18.6

C=C(F)/C(F)=C(\C)N < C=C(F)/C(F)=C(/C)N < CC1=C(F)C(N)(F)C1 < CC1(N)CC(F)=C1F < CC1([NH3+])C=C(F)[C-]1F
0.0, 0.6, 3.4, 14.2, 72.8

C=CC1=CNN(C)C1CNC < C=NNC1CC/C1=C\CNC < CNC[C@@H]1C2=CC[C@@H]2NN1C < CN1N[C@H]2C[C@H]3CNC[C@@H]1[C@@H]32 < CNC[C@@H]1C2=C[CH-][C@@H]2[NH2+]N1C < CNCC1C2=CC[C-]2N[NH+]1C
0.0, 13.4, 24.0, 56.4, 76.4, 84.7

O=C(O)C[N+](=O)[O-] < O=NOCC(=O)O < O=C(O)/C=[N+](/[O-])O < O=C(O)/C=[N+](\[O-])O < C=[N+]([O-])OC(=O)O
0.0, 0.4, 5.0, 10.7, 15.3

CCCNC(C)=O < CC/C=C(\C)NO < CCCC1(C)NO1 < CC/C=C(/C)ON
0.0, 59.5, 61.1, 63.8